Computed activation energies (gas phase, no zero-point energy)

{
  "reactant": "CC1=CCN1C(C)(C)C",
  "reactions_kcal_mol": [
    {
      "product": "C=C/C(C)=N/C(C)(C)C",
      "barrier": 31.2,
      "error": 0.6,
      "type": "ring opening"
    },
    {
      "product": "C#CC.C=NC(C)(C)C",
      "barrier": 74.2,
      "error": 2.1,
      "type": "retro-[2+2] cycloaddition"
    }
  ]
}